Calculated relative energies of isomers, kJ/mol (gas phase, no zero-point energy; best shapes found; from a machine-learned potential, ±2 kJ/mol)

C#CC[SiH2]C=C=O  0
C1=C2C[SiH2]C=C2O1  64
O=CC1=C=C[SiH2]C1  105
C1=[SiH]CC2=C1OC2  140

---

C=N/N=C/C(C)C  0
C/N=N\C=C(C)C  46
CN1N=CC1(C)C  58
C=C(C)[CH-]/[NH+]=N\C  83
C=[NH+][N-]C=C(C)C  91